[4+2] cycloaddition, calculated reaction energy and barrier (gas phase, electronic energies; relative to separate molecules; machine-learned potential, ±0.8 kcal/mol)

(reaction energy, barrier; kcal/mol)
C/C=C(\N)N=O.CC1=CC=NC1>>C[C@H]1C(N)=NO[C@@]2(C)CN=C[C@@H]12  -41.3  16.1
CC(Cl)C1=CNO1.O=C=C1C2=NC12>>C[C@H](Cl)[C@]12ON[C@H]1N1C3=C(C2=O)[C@H]31  -4.7  25.5
BrC1=NN1.S=C(Cl)C1=CC1>>ClC1=C2C[C@H]2[C@]2(Br)NN2S1  -47.8  14.6
FC1(Br)ON2OC=C21.O=C=C1C2=CC12>>O=C1C2=C3[C@H]2[C@@H]3[C@H]2ON3O[C@@](F)(Br)[C@]123  -58.0  2.0
N#CC(O)=S.OC1=NCC1Cl>>OC1=C=N[C@]2(O)[C@@H](Cl)CN2S1  +30.7  38.4
C#CCPOC.C1=CC2=C(C1)C2>>COPCC1=C[C@]23CC2=C[C@H]1C3  -46.9  19.1
C#COC1=CON1F.CC1=CN=CO1>>C[C@]12C=N[C@H](C=C1OC1=CON1F)O2  -27.1  21.9
C=C(C)C(=N)S.NC(N)=C=C=S>>CC1(C(=N)S)CSC#CC1(N)N  +20.4  31.8
C=CC#CC#N.CCCC=C=O>>CCCC1C(=O)CC=C=C1C#N  -23.0  35.5
C#CC#CCBr.O=CC(O)(O)S>>OC(O)(S)C1OC=C=C=C1CBr  +10.7  42.8
Cl/N=C\C1OO1.FC1C=CC1=S>>F[C@H]1C2=C[C@@H]1N(Cl)[C@H](C1OO1)S2  +23.5  29.4
C#CCPOC.C1=CC2=C(C1)C2>>COPCC1=C[C@H]2C=C3C[C@@]13C2  -49.2  18.2